Calculated start, saddle point and product (gas phase, no zero-point energy; ±3 kJ/mol)

CC/C(CN)=C(\O)ON → C.C=C(CN)C(=O)ON (loss of methane)

Start (Å)
C 1.2 -0.6 2.0
C 0.2 -1.2 1.1
C -0.1 -0.3 -0.1
C 0.8 -0.5 -1.3
N 0.5 -1.7 -1.9
C -1.1 0.7 -0.1
O -1.9 0.9 0.9
O -1.4 1.4 -1.2
N -1.4 2.8 -1.0
H 1.4 -1.3 2.8
H 2.2 -0.4 1.5
H 0.9 0.4 2.5
H 0.5 -2.1 0.7
H -0.8 -1.3 1.6
H 0.7 0.4 -2.0
H 1.8 -0.5 -1.0
H -0.4 -1.7 -2.4
H 1.1 -1.9 -2.7
H -1.6 0.5 1.7
H -0.4 3.0 -0.7
H -2.0 2.9 -0.2

Saddle point (Å), 244 kJ/mol above the start
C 1.0 0.1 2.3
C 0.0 -1.1 0.9
C -0.1 -0.5 -0.3
C 0.7 -0.9 -1.5
N 0.3 -2.2 -2.0
C -0.7 0.8 -0.2
O -1.0 1.2 1.0
O -0.8 1.6 -1.3
N -1.4 2.8 -1.0
H 1.4 -0.8 2.7
H 1.8 0.7 1.8
H 0.6 0.7 3.2
H 0.7 -2.0 1.0
H -0.8 -1.2 1.6
H 0.6 -0.1 -2.3
H 1.8 -1.0 -1.2
H -0.7 -2.2 -2.2
H 0.8 -2.5 -2.8
H -0.1 0.6 1.7
H -1.1 3.1 -0.1
H -2.4 2.6 -0.9

Product (Å), -39 kJ/mol from the start
C 1.4 0.5 3.1
C -0.5 -1.5 0.5
C -0.4 -0.6 -0.5
C 0.2 -1.0 -1.8
N 0.5 -2.4 -2.0
C -0.8 0.8 -0.2
O -1.3 1.2 0.8
O -0.6 1.6 -1.3
N -0.9 2.9 -1.1
H 1.5 -0.6 3.1
H 2.2 0.9 2.5
H 1.4 0.9 4.1
H -0.2 -2.5 0.4
H -1.0 -1.2 1.4
H -0.5 -0.6 -2.6
H 1.1 -0.4 -2.0
H -0.4 -2.9 -2.0
H 1.0 -2.6 -2.8
H 0.5 0.7 2.6
H -1.3 3.0 -0.1
H -1.7 3.1 -1.7

Changing bonds at start, saddle and product (Å; atoms numbered as listed): C1-C2 1.53, 2.10, 3.81; O7-H19 0.96, 1.24, 2.57; C1-H19 3.02, 1.37, 1.09


C[C@@H](CCO)/C(O)=N/[C@H](O)F → CC(CCO)C(=O)/N=C/O.F (loss of hydrogen fluoride)

Start (Å)
C -1.7 -1.0 1.1
C -1.2 0.2 0.3
C -0.4 1.2 1.0
C 0.8 0.6 1.8
O 1.4 1.8 2.4
C -0.5 -0.3 -1.0
O -1.3 -1.1 -1.7
N 0.7 -0.0 -1.3
C 1.3 -0.6 -2.4
O 2.5 0.0 -2.7
F 0.5 -0.5 -3.5
H -2.4 -1.6 0.6
H -2.2 -0.6 2.0
H -0.8 -1.6 1.4
H -2.1 0.7 -0.1
H 0.0 2.0 0.4
H -1.1 1.7 1.7
H 0.4 -0.0 2.6
H 1.5 0.1 1.2
H 2.2 1.4 2.9
H -0.9 -1.3 -2.6
H 1.5 -1.7 -2.3
H 2.4 0.9 -2.4

Saddle point (Å), 55 kJ/mol above the start
C -1.5 -1.0 1.1
C -1.2 0.2 0.3
C -0.4 1.3 1.0
C 0.8 0.9 1.8
O 1.2 2.0 2.5
C -0.6 -0.3 -1.0
O -1.4 -0.7 -1.9
N 0.7 -0.2 -1.2
C 1.4 -0.9 -2.1
O 2.5 -0.5 -2.6
F 0.2 -1.0 -3.6
H -2.2 -1.7 0.6
H -2.0 -0.7 2.1
H -0.6 -1.6 1.4
H -2.2 0.6 -0.0
H -0.2 2.1 0.3
H -1.1 1.7 1.8
H 0.6 0.0 2.5
H 1.6 0.5 1.1
H 2.1 1.8 2.9
H -0.8 -0.9 -2.8
H 1.3 -2.0 -2.0
H 2.5 0.5 -2.5

Product (Å), -27 kJ/mol from the start
C -2.1 -0.7 1.0
C -1.2 0.4 0.3
C -0.2 1.0 1.3
C 0.8 0.0 1.8
O 1.8 0.8 2.6
C -0.5 -0.2 -0.9
O -0.6 -1.3 -1.2
N 0.2 0.8 -1.6
C 1.3 0.4 -2.2
O 2.0 1.2 -2.9
F 0.5 -2.3 -3.4
H -2.8 -1.0 0.3
H -2.6 -0.2 1.8
H -1.5 -1.5 1.3
H -1.8 1.2 -0.1
H 0.4 1.8 0.7
H -0.7 1.5 2.1
H 0.3 -0.7 2.4
H 1.3 -0.5 1.0
H 2.4 0.1 3.0
H 0.0 -2.0 -2.6
H 1.8 -0.6 -2.0
H 1.6 2.0 -3.0

Changing bonds at start, saddle and product (Å; atoms numbered as listed): O7-H21 0.97, 1.11, 1.66; C9-F11 1.42, 1.92, 3.07; F11-H21 1.85, 1.24, 0.94